Calculated reactions (electronic energies, gas phase; relative to separate molecules; closed-shell steps only; ±0.02 eV)

**CC(=O)O.OCCCl**

| product | barrier (eV) | kind |
|---|---|---|
| CC(O)(O)OCCCl | 1.75 | addition |
| CC(=O)OCCCl.O | 1.80 |  |
| CC(O)(O)C(Cl)CO | 3.36 | addition |

**CC(=O)O.CCl**

| product | barrier (eV) | kind |
|---|---|---|
| COC(C)=O.Cl | 3.01 |  |
| CC(=O)CCl.O | 3.42 |  |
| CC(O)(O)CCl | 3.43 | addition |